Computed barriers for different R in [R]CO with isoprene (addition) (gas phase, electronic energies; relative to separate molecules; lowest routes found)

R = chloro: C=CC(=C)C.OCCl → C=CC(C)(C)OCCl

barrier, reaction energy (kcal/mol)
chloro: 45.1 ± 0.6, -13.7 ± 0.6
cyanomethyl: 47.8 ± 0.7, -12.7 ± 0.7
mercapto: 49.1 ± 0.6, -12.5 ± 0.6
trifluoromethoxy: 50.0 ± 0.8, -12.4 ± 0.8
H: 51.1 ± 0.3, -14.0 ± 0.3
carbamoyl: 52.9 ± 0.7, -13.7 ± 0.7